Calculated reactions (gas phase, electronic energies; from a machine-learned potential)

{
  "reactant": "C=NC[C@@H]1CC[C@@H](C)C1",
  "reactions_ev": [
    {
      "product": "C=NC.CC1CC=CC1",
      "barrier": 2.31,
      "error": 0.03
    },
    {
      "product": "C=NC.CC1C=CCC1",
      "barrier": 2.47,
      "error": 0.03
    },
    {
      "product": "CNCC1=CC(C)CC1",
      "barrier": 2.86,
      "error": 0.03
    },
    {
      "product": "C[C@@]12CC[C@@H](CNC1)C2",
      "barrier": 4.05,
      "error": 0.03
    },
    {
      "product": "C=N/C=C/CC(C)CC",
      "barrier": 4.48,
      "error": 0.03
    }
  ]
}

* * *

{
  "reactant": "[SiH3]C1C=CC=CC=C1",
  "reactions_ev": [
    {
      "product": "[SiH3][C@@H]1[C@H]2C=CC=C[C@@H]12",
      "barrier": 0.42,
      "error": 0.02,
      "type": "ring closure (ring of 3)"
    },
    {
      "product": "[SiH3]C1=CC=CCC=C1",
      "barrier": 1.64,
      "error": 0.03,
      "type": "[1,5] hydrogen shift"
    },
    {
      "product": "C1=C[C@@H]2[SiH2][C@@H]2C=CC1",
      "barrier": 2.21,
      "error": 0.02
    },
    {
      "product": "C1=CC[C@@H]2[SiH2][C@@H]2C=C1",
      "barrier": 2.67,
      "error": 0.02
    }
  ]
}

* * *

{
  "reactant": "CN1CCSC1(C)F",
  "reactions_ev": [
    {
      "product": "C=C1SCCN1C.F",
      "barrier": 1.4,
      "error": 0.02,
      "type": "loss of hydrogen fluoride"
    },
    {
      "product": "C=C(F)N(C)CCS",
      "barrier": 2.14,
      "error": 0.03
    },
    {
      "product": "C=C(F)SCCNC",
      "barrier": 3.17,
      "error": 0.02
    },
    {
      "product": "C[NH+]1C[CH-]SC1(C)F",
      "barrier": 3.23,
      "error": 0.02,
      "type": "hydrogen shift"
    },
    {
      "product": "CC1=NCCS1.CF",
      "barrier": 3.54,
      "error": 0.02,
      "type": "loss of fluoromethane"
    },
    {
      "product": "C=CN(C)C(C)(F)S",
      "barrier": 3.56,
      "error": 0.09
    },
    {
      "product": "CN1CCSCC1F",
      "barrier": 3.92,
      "error": 0.02
    }
  ]
}

* * *

{
  "reactant": "C=C(C)NC(=S)NOC(C)=O",
  "reactions_ev": [
    {
      "product": "C=C(C)N/C(S)=N\\OC(C)=O",
      "barrier": 1.61,
      "error": 0.03,
      "type": "[1,3] hydrogen shift"
    },
    {
      "product": "C=C(C)/N=C(/S)NOC(C)=O",
      "barrier": 1.62,
      "error": 0.03,
      "type": "[1,3] hydrogen shift"
    },
    {
      "product": "C=C(C)NC(=N)SOC(C)=O",
      "barrier": 2.04,
      "error": 0.09,
      "type": "[3,3] sigmatropic shift"
    },
    {
      "product": "CC1=NC(=S)NOC(C)(O)C1",
      "barrier": 2.62,
      "error": 0.03
    },
    {
      "product": "CC(=O)ONC(=S)N=C(C)C",
      "barrier": 2.87,
      "error": 0.03,
      "type": "[1,3] hydrogen shift"
    }
  ]
}